Ring opening, calculated barrier (gas phase, no zero-point energy; closed-shell steps only; machine-learned potential)

barrier in kcal/mol
CCC(C)(S)C1=CC(=O)P1 | CCC(C)(S)C(=P)C=C=O | 19.2 ± 0.7
COC1=CCC1Cl | C=C/C(=C/Cl)OC | 34.1 ± 0.5
C[C@@H]1C=C[C@]1(O)Br | C/C=C/C=C(/O)Br | 34.2 ± 0.5
C#CCC1C(=O)N1S | C#CC/C=C(\[O-])N=[SH+] | 12.5 ± 0.6
CN1CCN2CSC12C | CC1=[N+](C[S-])CCN1C | 10.1 ± 0.6
C#CC1(O)NN(C=C)S1 | C#C/C(O)=[NH+]/N([S-])C=C | 22.2 ± 0.7
CN(O)CC1(C)C=NO1 | C/C(=C\N=O)CN(C)O | 40.1 ± 0.6
CC1C=C(O)C=CO1 | C/C=C\C(O)=C/C=O | 22.0 ± 0.4
O[C@@H](F)[C@@]1(F)CN=N1 | C=N/N=C(\F)C(O)F | 47.5 ± 0.6
CCN1C(C)=CC1C(F)=C=O | CC/N=C(C)/C=C/C(F)=C=O | 20.6 ± 0.8